Easiest reactions found, calculated (gas phase, electronic energies; products apart; from a machine-learned potential, ±0.6 kcal/mol)

# C/C(C=S)=C/CNCl

| product | barrier (kcal/mol) | reaction energy (kcal/mol) | kind |
|---|---|---|---|
| CC1=CC[NH+](Cl)C1[S-] | 15.0 | +9.8 | ring closure (ring of 5) |
| CC(/C=C\NCl)=C/S | 26.4 | -1.9 | [1,5] hydrogen shift |
| CC1=CCN=[S+][CH-]1.Cl | 32.3 | -3.0 | loss of hydrogen chloride |
| CC1=CSC1CNCl | 33.9 | +1.5 | ring closure (ring of 4) |
| C/C(=C/S)C1CN1Cl | 35.6 | +11.5 |  |
| C=C/C(C)=C\SNCl | 46.0 | +6.2 | [1,5] shift of a group |